Computed reactions and their energies (gas phase, electronic energies; reactants and products apart; closed-shell steps only)

# CCC1CC(=C=O)S1
  CCC1CC(=S)C1=O   energy change -5.7 ± 0.6 kcal/mol  ([1,3] shift of a group)


# CP[C@@H]1SC[C@@H]1C
  C/P=C/C(C)CS   energy change +2.2 ± 0.5 kcal/mol
  C=CC.CPC=S   energy change +24.9 ± 0.5 kcal/mol  (retro-[2+2] cycloaddition)


# C=CC(C)(CC)CC
  C/C=C(\C)CC.C=C   energy change +22.8 ± 0.3 kcal/mol  (loss of ethylene)
  CCC1(C)[C@@H](C)[C@@H]1C   energy change +3.3 ± 0.3 kcal/mol


# C=C(C=O)/C(=C/C)CCC#N
  C=C=NC(C)C(=C)C(=C)C=O   energy change +32.4 ± 0.8 kcal/mol  ([3,3] sigmatropic shift)
  CC1C2=NCC(C=O)=C1CC2   energy change +52.6 ± 0.8 kcal/mol
  C/C=C1\CCC2=NCC1=CO2   energy change +74.3 ± 0.8 kcal/mol


# NCOC(=C=C(O)CO)CF
  NC=O.OCC(O)C#CCF   energy change -1.7 ± 0.8 kcal/mol
  NC=O.OCC(O)=C=CCF   energy change -5.0 ± 0.8 kcal/mol
  OCC1(O)C=C(CF)OCN1   energy change -33.4 ± 0.8 kcal/mol
  NCOC(CF)C1=C(O)CO1   energy change +6.3 ± 0.8 kcal/mol
  CO.NCO/C(C#CO)=C\F   energy change +41.2 ± 0.8 kcal/mol  (loss of methanol)


# O=C1CC(=O)C1F
  C=C1OC(=O)C1F   energy change -3.7 ± 0.5 kcal/mol  ([1,3] shift of a group)
  O=C=C/C(O)=C/F   energy change +0.8 ± 0.5 kcal/mol
  CC(=O)C(F)=C=O   energy change -1.6 ± 0.5 kcal/mol
  O=C1C=C(O)C1F   energy change -1.3 ± 0.5 kcal/mol
  O=C1CC(O)=C1F   energy change -0.3 ± 0.5 kcal/mol


# CN(C)[C@@H]([SiH2]O)[C@@H](N)[C@@H](N)O
  CN(C)[C@@H]1[C@@H](N)[C@@H](N)O[Si@@H]1O.[H][H]   energy change -16.3 ± 0.8 kcal/mol  (loss of hydrogen)
  CN(C)C([SiH2]O)/C(N)=C\N.O   energy change +6.6 ± 0.8 kcal/mol  (loss of water)
  CN(C)C(CN)[SiH2]O.NC=O   energy change +2.1 ± 0.8 kcal/mol
  CN(C)C[SiH2]O.N=CC(N)O   energy change +20.2 ± 0.8 kcal/mol


# COCC/C(O)=C\F
  COCCC(=O)CF   energy change -13.2 ± 0.6 kcal/mol  ([1,3] hydrogen shift)
  COCC=C=CF.O   energy change +29.1 ± 0.6 kcal/mol  (loss of water)
  CCOC.O=C=CF   energy change +28.7 ± 0.6 kcal/mol
  C[C@@H](F)[C@@]1(O)CCO1   energy change -17.1 ± 0.6 kcal/mol
  OC1(CF)CCOC1   energy change -22.0 ± 0.6 kcal/mol
  COCC/C(F)=C\O   energy change -0.2 ± 0.6 kcal/mol


# CN1[C@@H]2NN[C@@H]21.S=C/C=C1/NO1
  S/C=C\[C@@]1(CN2[C@@H]3NN[C@@H]32)NO1   energy change -32.3 ± 0.8 kcal/mol  (addition)


# C=C[B-]1(C)[NH2+]O1.NOC1(Cl)CC1
  CC(NOC1(Cl)CC1)[B-]1(C)[NH2+]O1   energy change -25.0 ± 0.8 kcal/mol  (addition)


# CCC(NC=O)=C(C)C
  CCC(/N=C/O)=C(C)C   energy change +10.3 ± 0.6 kcal/mol  ([1,3] hydrogen shift)
  CCC1N=COC1(C)C   energy change -1.3 ± 0.7 kcal/mol
  CC.CC(C)=C=NC=O   energy change +39.0 ± 0.6 kcal/mol  (loss of ethane)


# CSC1=C(O)C(C)CN(O)[SiH2]1
  CSC1=C(O)C(C)CN1[SiH2]O   energy change -57.5 ± 0.8 kcal/mol
  CSC1=C(O)[C@@H](C)CN[Si@@H]1O   energy change -82.7 ± 0.8 kcal/mol
  C.CC1CN(O)[SiH2]C(=S)C1=O   energy change +21.7 ± 0.8 kcal/mol  (loss of methane)
  CSC1=C(O)C(C)C=N[SiH2]1.O   energy change -27.4 ± 0.8 kcal/mol  (loss of water)
  CSC1=C(O)C(C)CN=[SiH]1.O   energy change -3.9 ± 0.8 kcal/mol  (loss of water)
  CCCN(O)[SiH2]C(=C=O)SC   energy change +11.8 ± 0.8 kcal/mol